Calculated start, saddle point and product (gas phase, no zero-point energy; machine-learned potential, ±0.7 kcal/mol)

CCNC(C)C(=O)C(=N)O → CCNC(C)C(=O)C(N)=O ([1,3] hydrogen shift)

Reactant (Å):
C 2.85 1.44 -0.87
C 1.58 1.12 -0.10
N 0.58 0.55 -1.01
C -0.64 0.17 -0.35
C -1.71 -0.20 -1.38
C -0.47 -1.03 0.58
O 0.44 -1.82 0.47
C -1.52 -1.30 1.65
N -1.55 -2.32 2.38
O -2.44 -0.31 1.75
H 3.60 1.88 -0.21
H 3.28 0.53 -1.29
H 2.64 2.13 -1.68
H 1.82 0.45 0.73
H 1.16 2.03 0.32
H 0.98 -0.27 -1.46
H -1.00 1.01 0.24
H -2.64 -0.49 -0.90
H -1.36 -1.03 -1.99
H -1.88 0.65 -2.03
H -0.77 -2.92 2.14
H -3.05 -0.58 2.46

Transition state (Å), 36.7 kcal/mol above it:
C 2.87 1.46 -0.90
C 1.60 1.14 -0.14
N 0.60 0.58 -1.04
C -0.63 0.21 -0.39
C -1.70 -0.16 -1.42
C -0.48 -0.98 0.55
O 0.43 -1.78 0.49
C -1.56 -1.18 1.59
N -1.69 -2.18 2.41
O -2.51 -0.34 1.81
H 3.61 1.90 -0.24
H 3.30 0.55 -1.32
H 2.67 2.14 -1.72
H 1.82 0.48 0.70
H 1.18 2.06 0.28
H 0.99 -0.24 -1.49
H -0.99 1.05 0.20
H -2.64 -0.43 -0.93
H -1.36 -1.00 -2.03
H -1.87 0.69 -2.07
H -1.05 -2.97 2.44
H -2.69 -1.34 2.67

Product (Å), at -13.4 kcal/mol:
C 2.89 1.38 -0.85
C 1.59 1.11 -0.13
N 0.60 0.56 -1.05
C -0.67 0.27 -0.43
C -1.71 -0.11 -1.49
C -0.60 -0.88 0.56
O 0.25 -1.74 0.53
C -1.72 -0.96 1.62
N -1.65 -2.07 2.37
O -2.55 -0.08 1.72
H 3.63 1.81 -0.18
H 3.30 0.46 -1.26
H 2.73 2.07 -1.68
H 1.77 0.46 0.73
H 1.18 2.05 0.26
H 0.97 -0.30 -1.45
H -1.02 1.15 0.11
H -2.68 -0.30 -1.03
H -1.39 -1.00 -2.03
H -1.80 0.71 -2.20
H -0.90 -2.71 2.22
H -2.31 -2.20 3.11

Changing bonds at start, saddle and product (Å; atoms numbered as listed): O10-H22 0.96, 1.33, 2.55; N9-H22 2.29, 1.33, 1.00